Loss of methanethiol, calculated (gas phase, electronic energies; products apart; closed-shell steps only; ±0.03 eV)

barrier, reaction energy in eV
CS/C(=C(/C)O)N(C)SC | C=C(O)/C(=N/C)SC.CS | 1.74 | 0.36
CSC(=O)CCN | CS.O=C1CCN1 | 2.34 | 0.92
CSC(=O)CC(=O)O | CS.O=C=CC(=O)O | 2.75 | 1.28
CSC(=O)CN(C)C | CN(C)C=C=O.CS | 2.83 | 1.81
CSC(=O)CC(F)(F)F | CS.O=C=CC(F)(F)F | 2.88 | 1.55
CSC(=O)COc1ccccc1 | CS.O=C=COc1ccccc1 | 2.91 | 1.97
CSC(=O)COC(C)=O | CC(=O)OC=C=O.CS | 2.94 | 1.89
CSC(=O)CC(N)=O | CS.O=C1CC(=O)N1 | 2.97 | 1.22
CSC(=O)CC1CC1 | CS.O=C=CC1CC1 | 3.08 | 1.57
COC(=O)CC(=O)SC | CS.O=C1COC(=O)C1 | 3.49 | 0.70